Calculated reaction path (gas phase, no zero-point energy; from a machine-learned potential, ±2 kcal/mol)

CO[N+](=[SiH2])[C-]=C(C)C → CC(C)=C=[N+]=[SiH2].C[O-] (dissociation)

19
reactant, positions in Å
C -0.97 -1.70 -1.65
O -0.01 -0.89 -2.31
N 0.57 0.08 -1.48
Si 1.85 1.22 -2.47
C 0.18 0.21 -0.30
C -0.14 0.43 0.94
C 0.53 -0.32 2.06
C -1.18 1.46 1.30
H -1.82 -1.10 -1.31
H -1.29 -2.41 -2.40
H -0.53 -2.22 -0.80
H 2.91 0.16 -2.28
H 2.12 1.92 -1.15
H 1.26 -1.03 1.69
H 1.03 0.39 2.72
H -0.22 -0.85 2.65
H -0.74 2.21 1.95
H -1.99 0.98 1.85
H -1.59 1.95 0.42

19
transition state, 11.5 kcal/mol above the reactant
C -0.86 -1.69 -1.59
O 0.18 -1.07 -2.28
N 0.76 0.27 -1.38
Si 1.59 1.28 -2.58
C 0.34 0.38 -0.24
C -0.11 0.40 1.01
C 0.29 -0.66 1.99
C -0.98 1.52 1.50
H -1.76 -1.07 -1.56
H -1.08 -2.61 -2.13
H -0.58 -1.96 -0.56
H 2.89 0.59 -2.72
H 1.79 2.48 -1.72
H 0.93 -1.41 1.54
H 0.82 -0.21 2.83
H -0.60 -1.16 2.39
H -0.47 2.06 2.31
H -1.91 1.12 1.91
H -1.22 2.23 0.71

19
product, +3.9 kcal/mol relative to the reactant
C -0.79 -1.86 -1.77
O 0.29 -1.52 -2.54
N 0.76 0.71 -1.20
Si 1.67 1.42 -2.45
C 0.35 0.66 -0.06
C -0.14 0.53 1.15
C 0.38 -0.53 2.08
C -1.23 1.45 1.65
H -1.63 -1.16 -1.87
H -1.12 -2.84 -2.14
H -0.53 -1.99 -0.71
H 2.53 0.38 -3.03
H 2.44 2.60 -1.99
H 1.16 -1.12 1.61
H 0.80 -0.08 2.98
H -0.42 -1.20 2.39
H -0.90 1.99 2.54
H -2.12 0.87 1.92
H -1.51 2.18 0.89

Bond lengths, start to saddle to product (Å; atoms in order): O2–N3 1.40, 1.71, 2.64